Computed reactions, easiest found (electronic energies, gas phase; products apart; closed-shell steps only; machine-learned potential)

Reactions of COP(=O)(OC)OC(C)CC#N
1. C/C=C/C#N.COP(=O)(O)OC; reaction energy 15 ± 1 kcal/mol   activation energy 42 ± 1 kcal/mol
2. C=CCC#N.COP(=O)(O)OC; reaction energy 19 ± 1 kcal/mol   activation energy 48 ± 1 kcal/mol
3. COP1(O)(OC)OC1(C)CC#N; reaction energy 46 ± 1 kcal/mol   activation energy 67 ± 1 kcal/mol
4. C=C=N.C=COP(=O)(OC)OC; reaction energy 54 ± 1 kcal/mol   activation energy 76 ± 1 kcal/mol
5. C=O.CO[PH](=O)OC(C)CC#N; reaction energy 45 ± 1 kcal/mol   activation energy 108 ± 1 kcal/mol  (loss of formaldehyde)

Reactions of CC(C)OS(=O)(=O)O
1. C=CC.O=S(=O)(O)O; reaction energy 21 ± 1 kcal/mol   activation energy 40 ± 1 kcal/mol  (loss of propene)
2. CC(C)[OH+]S(=O)(=O)[O-]; reaction energy 14 ± 1 kcal/mol   activation energy 54 ± 1 kcal/mol  ([1,3] shift of a group)
3. CC1(C)OS1(=O)(O)O; reaction energy 55 ± 1 kcal/mol   activation energy 82 ± 1 kcal/mol

Reactions of CC(CC(=O)O)OS(C)(=O)=O
1. C/C=C/C(=O)O.CS(=O)(=O)O; reaction energy 15 ± 1 kcal/mol   activation energy 36 ± 1 kcal/mol
2. C=CCC(=O)O.CS(=O)(=O)O; reaction energy 20 ± 1 kcal/mol   activation energy 43 ± 1 kcal/mol
3. C=S(=O)(O)OC(C)CC(=O)O; reaction energy 47 ± 1 kcal/mol   activation energy 68 ± 1 kcal/mol  ([1,3] hydrogen shift)
4. C=C(O)O.C=COS(C)(=O)=O; reaction energy 55 ± 1 kcal/mol   activation energy 73 ± 1 kcal/mol
5. CC(C=C=O)OS(C)(=O)=O.O; reaction energy 38 ± 1 kcal/mol   activation energy 76 ± 1 kcal/mol  (loss of water)
6. CC(C)OS(C)(=O)=O.O=C=O; reaction energy -6 ± 1 kcal/mol   activation energy 78 ± 1 kcal/mol  (loss of carbon dioxide)

Reactions of COP(=O)(OC)C(C)CNC(C)=O
1. COP1(O)(OC)C(C)CN1C(C)=O; reaction energy 33 ± 1 kcal/mol   activation energy 40 ± 1 kcal/mol
2. COP(=O)(OC)C(C)C/N=C(\C)O; reaction energy 15 ± 1 kcal/mol   activation energy 48 ± 1 kcal/mol  ([1,3] hydrogen shift)
3. C=C(O)NCC(C)P(=O)(OC)OC; reaction energy 26 ± 1 kcal/mol   activation energy 67 ± 1 kcal/mol  ([1,3] hydrogen shift)
4. C=CCNC(C)=O.COP(O)OC; reaction energy 50 ± 1 kcal/mol   activation energy 77 ± 1 kcal/mol
5. C=N.CC=P(OC)(OC)OC(C)=O; reaction energy 80 ± 1 kcal/mol   activation energy 94 ± 1 kcal/mol
6. C=NC(C)=O.CCP(=O)(OC)OC; reaction energy 35 ± 1 kcal/mol   activation energy 105 ± 1 kcal/mol

Reactions of CC(CCN)P(C)(C)=O
1. CC1CCNP1(C)(C)O; reaction energy 26 ± 1 kcal/mol   activation energy 39 ± 1 kcal/mol
2. CCCCNP(C)(C)=O; reaction energy -9 ± 1 kcal/mol   activation energy 84 ± 1 kcal/mol
3. C=CN.CC=P(C)(C)O; reaction energy 59 ± 1 kcal/mol   activation energy 85 ± 1 kcal/mol
4. C=[P+](C)[O-].CCCCN; reaction energy 47 ± 1 kcal/mol   activation energy 98 ± 1 kcal/mol
5. C.C=[P+]([O-])C(C)CCN; reaction energy 44 ± 1 kcal/mol   activation energy 99 ± 1 kcal/mol  (loss of methane)
6. C.C/C(CCN)=[P+](\C)[O-]; reaction energy 44 ± 1 kcal/mol   activation energy 102 ± 1 kcal/mol  (loss of methane)
7. C=N.CC(C)P(C)(C)=O; reaction energy 23 ± 1 kcal/mol   activation energy 108 ± 1 kcal/mol

Reactions of COP(=O)(OC)C(C)C
1. COP1(O)(C(C)C)CO1; reaction energy 49 ± 1 kcal/mol   activation energy 65 ± 1 kcal/mol
2. COP(O)(OC)=C(C)C; reaction energy 47 ± 1 kcal/mol   activation energy 68 ± 1 kcal/mol  ([1,3] hydrogen shift)
3. CO.CO[P+]([O-])=C(C)C; reaction energy 71 ± 1 kcal/mol   activation energy 77 ± 1 kcal/mol  (loss of methanol)
4. C.COP1(=O)OC1(C)C; reaction energy 33 ± 1 kcal/mol   activation energy 92 ± 1 kcal/mol  (loss of methane)
5. COP(C)(=O)OC(C)C; reaction energy -8 ± 1 kcal/mol   activation energy 98 ± 2 kcal/mol
6. C=O.CO[PH](=O)C(C)C; reaction energy 46 ± 1 kcal/mol   activation energy 99 ± 1 kcal/mol  (loss of formaldehyde)